Easiest reactions found, calculated (gas phase, electronic energies; reactants and products apart; closed-shell steps only)

CO[C@](C)(O)C[C@@H](C)N

| product | barrier (kcal/mol) | reaction energy (kcal/mol) | kind |
|---|---|---|---|
| CC(=O)CC(C)N.CO | 47 ± 1 | 11 ± 1 | loss of methanol |
| C/C=C/C(C)(O)OC.N | 67 ± 1 | 18 ± 1 | loss of ammonia |
| CO/C(C)=C/C(C)N.O | 67 ± 1 | 20 ± 1 | loss of water |
| C.COC(=O)CC(C)N | 82 ± 1 | -5 ± 1 | loss of methane |
| CC(C)N.COC(C)=O | 84 ± 1 | -1 ± 1 |  |
| CC=N.COC(C)(C)O | 108 ± 1 | 19 ± 1 |  |

* * *

C[C@H]([C@@H](C)C#N)[C@H](N)F

| product | barrier (kcal/mol) | reaction energy (kcal/mol) | kind |
|---|---|---|---|
| C[C@@H](C#N)[C@@H](C)C=N.F | 46 ± 1 | 16 ± 1 | loss of hydrogen fluoride |
| C[C@H]1[C@@H](F)NC(=N)[C@@H]1C | 73 ± 1 | -7 ± 1 |  |

* * *

CN(BO)CS.NC=C=C(N)F

| product | barrier (kcal/mol) | reaction energy (kcal/mol) | kind |
|---|---|---|---|
| CN(BO)CS.N=C(F)/C=C\N | 8 ± 1 | -36 ± 1 |  |

* * *

O=CC1CCNO1

| product | barrier (kcal/mol) | reaction energy (kcal/mol) | kind |
|---|---|---|---|
| O=NCC/C=C\O | 37 ± 1 | 17 ± 1 |  |
| NCCC(=O)C=O | 64 ± 1 | -35 ± 1 |  |
| O[C@H]1[C@@H]2CCN1O2 | 72 ± 1 | 16 ± 1 |  |
| O/C=C1\CCNO1 | 73 ± 1 | 8 ± 1 | [1,3] hydrogen shift |

* * *

CC1=N[C@H](P)[C@H]1C

| product | barrier (kcal/mol) | reaction energy (kcal/mol) | kind |
|---|---|---|---|
| C/C=C(C)\N=C/P | 43 ± 1 | -1 ± 1 | ring opening |
| CC(=N)C(C)C=P | 47 ± 1 | -7 ± 1 |  |

* * *

C=C1C[Si]1(C)Cl.C=CCNCS

| product | barrier (kcal/mol) | reaction energy (kcal/mol) | kind |
|---|---|---|---|
| C[Si@]1(Cl)C[C@@H]1CC/C=C/NCS | 30 ± 1 | -34 ± 1 | addition |
| C[C@]1(C/C=C/NCS)C[Si@@]1(C)Cl | 32 ± 1 | -37 ± 1 | addition |
| C[Si]1(Cl)C=C1CCCCNCS | 34 ± 1 | -31 ± 1 | addition |
| C=C1C[C@H](CNCS)C[Si@]1(C)Cl | 48 ± 2 | -65 ± 1 |  |

* * *

C[SiH2]S[C@H]1C[C@@H]1C

| product | barrier (kcal/mol) | reaction energy (kcal/mol) | kind |
|---|---|---|---|
| C[SiH2]C(C)CC=S | 61 ± 1 | 11 ± 1 |  |
| C/[SiH]=[S+]/[CH-]C(C)C | 68 ± 1 | 34 ± 2 |  |
| C=CCCS[SiH2]C | 70 ± 1 | -3 ± 1 |  |
| C/C=C(\C)S[SiH2]C | 72 ± 1 | -8 ± 1 |  |
| C=[SiH2].C[C@H]1C[C@@H]1S | 79 ± 1 | 68 ± 1 |  |

* * *

ClC1ON2ON=C12.O1[C@H]2[SiH2][C@@H]12

| product | barrier (kcal/mol) | reaction energy (kcal/mol) | kind |
|---|---|---|---|
| N#C[C@H](Cl)ON1O[C@H]2O[C@H]2[SiH2]1 | 15 ± 1 | -147 ± 1 |  |

* * *

CONC(=C=C=S)C(C)N

| product | barrier (kcal/mol) | reaction energy (kcal/mol) | kind |
|---|---|---|---|
| C=O.CC(N)C(=N)C=C=S | 38 ± 1 | -28 ± 1 | loss of formaldehyde |
| C=CN.CONC#CC=S | 69 ± 1 | 41 ± 1 |  |

* * *

CON(S)C1=C(C)C(C)ON1

| product | barrier (kcal/mol) | reaction energy (kcal/mol) | kind |
|---|---|---|---|
| CC1=C(N=S)NOC1C.CO | 38 ± 1 | -12 ± 2 | loss of methanol |

* * *

C=C1CC(=O)C1(C)CC

| product | barrier (kcal/mol) | reaction energy (kcal/mol) | kind |
|---|---|---|---|
| C=C.CC1=C(C)C(=O)C1 | 56 ± 1 | 21 ± 1 | loss of ethylene |
| CC[C@]1(C)C(=O)[C@@H]2C[C@@H]21 | 65 ± 1 | 6 ± 1 |  |
| C=C(CC=O)/C(C)=C/C | 70 ± 1 | -1 ± 1 |  |
| C=C(CC)C(=C)CC=O | 76 ± 1 | 1 ± 1 |  |
| C=C1C=C(O)C1(C)CC | 76 ± 1 | 10 ± 1 |  |

* * *

CSC#C/C=C\O

| product | barrier (kcal/mol) | reaction energy (kcal/mol) | kind |
|---|---|---|---|
| CSC=C=CC=O | 36 ± 1 | -5 ± 1 | [1,5] hydrogen shift |